OCC1CN1 with 6 partners: lowest computed barriers found (gas phase, no zero-point energy; reactants and products apart; closed-shell steps only; from a machine-learned potential)

| partner | products | barrier (kcal/mol) | reaction energy (kcal/mol) |
|---|---|---|---|
| 1,3-butadiene | C/C=C\CC1(CO)CN1 | 56 ± 2 | -24 ± 1 |
| methylenetrimethylphosphorane | CP(C)(C)(C)OCC1CN1 | 3 ± 1 | -20 ± 1 |
| hydrogen cyanide | N=CN1CC1CO | 54 ± 1 | -13 ± 1 |
| ethanol | NC(CO)CCCO | 81 ± 1 | -35 ± 1 |
| phosphine | OCC1CN1P.[H][H] | 66 ± 1 | +12 ± 1 |
| silane | [H][H].[SiH3]OCC1CN1 | 39 ± 1 | -15 ± 1 |